Calculated relative energies of isomers, eV (gas phase, no zero-point energy; best shapes found; from a machine-learned potential)

isomer,energy
BC(F)/C(CBr)=C(/C=C)CC,0.00
BC(F)/C(C)=C(\C=C\Br)CC,0.00
BC(F)C(=C)/C(=C/CBr)CC,0.01 ± 0.03

isomer,energy
O=C=C(C=O)CCF,0.00
O=CC(C=O)=CCF,0.27 ± 0.02
O=CC1(C=O)CC1F,0.60 ± 0.02

isomer,energy
O=C=C1CN=C2COP=C12,0.00
C=C1C(=O)OCP=C1C#N,0.02 ± 0.09
O=C=C1CN=C/C1=P\C=O,0.93 ± 0.09
O=C=C1CN=C=C1P1CO1,3.61 ± 0.09

isomer,energy
CNC1=NC1OC=O,0.00
C=NC1=NOCOC1,1.29 ± 0.02
C/N=C1\C2OCON12,2.79 ± 0.02

isomer,energy
CC/C=C(/C=S)S(C)(=O)=O,0.00
CS(=O)(=O)/C(=C/S)C1CC1,0.21 ± 0.03
CS(=O)(O)=C(C=S)C1CC1,1.68 ± 0.03
C=S(=O)(O)/C(=C/S)C1CC1,2.28 ± 0.03

isomer,energy
C=CC(=C/SC)/C=C/C,0.00
C=C/C=C(/C=C)CSC,0.00
C/C=C(/C1CC1)C1CS1,0.34 ± 0.03
C=C/C(=C/SC)C1CC1,0.37 ± 0.03